Calculated reactions, lowest barriers found (gas phase, electronic energies; relative to separate molecules; products apart, ions in contact)

From CCC(F)=C=C(C)P
  CC/C(F)=C/C(C)=P   barrier 183 ± 2 kJ/mol   reaction energy -81 ± 2 kJ/mol  ([1,3] hydrogen shift)
  CC/C(F)=C\C(C)=P   barrier 199 ± 3 kJ/mol   reaction energy -72 ± 2 kJ/mol  ([1,3] hydrogen shift)
  CCC#CC(C)=P.F   barrier 236 ± 3 kJ/mol   reaction energy 26 ± 2 kJ/mol  (loss of hydrogen fluoride)
  C=C(P)C#CCC.F   barrier 265 ± 3 kJ/mol   reaction energy 42 ± 2 kJ/mol  (loss of hydrogen fluoride)
  CC=C=C=C(C)P.F   barrier 280 ± 2 kJ/mol   reaction energy 71 ± 2 kJ/mol  (loss of hydrogen fluoride)
  C=C.CC(P)C#CF   barrier 287 ± 2 kJ/mol   reaction energy 197 ± 2 kJ/mol  (loss of ethylene)
  C.CCC(F)=C=C=P   barrier 331 ± 9 kJ/mol   reaction energy 83 ± 2 kJ/mol  (loss of methane)

From CN1CC[C@H](O)O[C@H]1Cl
  CN(CCC=O)C(O)Cl   barrier 212 ± 3 kJ/mol   reaction energy 39 ± 3 kJ/mol
  CN(CCCO)C(=O)Cl   barrier 324 ± 3 kJ/mol   reaction energy -36 ± 3 kJ/mol
  CN(C=O)CCC=O.Cl   barrier 356 ± 3 kJ/mol   reaction energy 25 ± 3 kJ/mol  (loss of hydrogen chloride)
  CCN(C)C(Cl)OC=O   barrier 388 ± 3 kJ/mol   reaction energy 22 ± 3 kJ/mol

From CC1=CC[C@]1(F)[C@@H](C)O
  C=C/C(C)=C(/F)C(C)O   barrier 153 ± 3 kJ/mol   reaction energy -17 ± 3 kJ/mol  (ring opening)
  CC1=C(F)CC1.CC=O   barrier 213 ± 3 kJ/mol   reaction energy 74 ± 3 kJ/mol  (loss of acetaldehyde)
  C=CO.CC1=C(F)CC1   barrier 275 ± 3 kJ/mol   reaction energy 112 ± 3 kJ/mol
  C=CC1(F)CC=C1C.O   barrier 310 ± 3 kJ/mol   reaction energy 69 ± 3 kJ/mol  (loss of water)
  CC1=CCC1F.CC=O   barrier 401 ± 3 kJ/mol   reaction energy 79 ± 3 kJ/mol  (loss of acetaldehyde)

From C=C(C(P)=S)/C(C)=C/C
  C=C(C(=P)S)/C(C)=C/C   barrier 146 ± 3 kJ/mol   reaction energy -9 ± 3 kJ/mol  ([1,3] hydrogen shift)
  C=C1C(=S)P[C@H](C)[C@H]1C   barrier 197 ± 9 kJ/mol   reaction energy -91 ± 3 kJ/mol
  C=C1C(=C)[C@H](P)S[C@H]1C   barrier 244 ± 9 kJ/mol   reaction energy -56 ± 3 kJ/mol

From C=C(F)CC(C)C(C)(O)O
  C=C(F)CC(C)C(C)=O.O   barrier 200 ± 3 kJ/mol   reaction energy 36 ± 3 kJ/mol  (loss of water)
  C[C@H]1C[C@@](C)(F)O[C@@]1(C)O   barrier 217 ± 3 kJ/mol   reaction energy -90 ± 3 kJ/mol
  C[C@H]1C[C@](C)(F)O[C@]1(C)O   barrier 226 ± 3 kJ/mol   reaction energy -90 ± 3 kJ/mol
  C=C=CC(C)C(C)(O)O.F   barrier 322 ± 3 kJ/mol   reaction energy 111 ± 3 kJ/mol  (loss of hydrogen fluoride)
  C.C=C(F)CC(C)C(=O)O   barrier 335 ± 3 kJ/mol   reaction energy -14 ± 3 kJ/mol  (loss of methane)
  C[C@H]1C[C@H](F)CO[C@@]1(C)O   barrier 343 ± 3 kJ/mol   reaction energy -46 ± 3 kJ/mol

From CNOC(O)=S.S=C=C1NP1
  C[NH+](OC(O)=S)/C([S-])=C1\NP1   barrier 45 ± 3 kJ/mol   reaction energy -8 ± 3 kJ/mol  (addition)
  CN[O-].OC=S.[S+]#CC1=PN1   barrier 231 ± 9 kJ/mol   reaction energy 128 ± 9 kJ/mol

From CN/C(CO)=N/OCO
  C=O.CN/C(CO)=[NH+]/[O-]   barrier 109 ± 3 kJ/mol   reaction energy 145 ± 3 kJ/mol  (loss of formaldehyde)
  C=O.CN/C(CO)=N/O   barrier 214 ± 3 kJ/mol   reaction energy 81 ± 3 kJ/mol  (loss of formaldehyde)
  C/N=C(\CO)NOCO   barrier 214 ± 3 kJ/mol   reaction energy 46 ± 3 kJ/mol  ([1,3] hydrogen shift)
  CN/C(=C\O)N=O.CO   barrier 311 ± 3 kJ/mol   reaction energy 142 ± 3 kJ/mol  (loss of methanol)

From CN(N1SS1)C(Cl)(C#N)N=S
  C/N=N\SSS/N=C(/Cl)C#N   barrier 19 ± 9 kJ/mol   reaction energy -243 ± 9 kJ/mol
  CN1N=S(=S=S)=NC1(Cl)C#N   barrier 87 ± 9 kJ/mol   reaction energy -146 ± 9 kJ/mol
  C=NN1SS1.N#C/C(Cl)=N\S   barrier 119 ± 9 kJ/mol   reaction energy -33 ± 9 kJ/mol